Calculated reactions (gas phase, electronic energies; relative to separate molecules; machine-learned potential)

CN=[C:1]=[S:2].c1c[cH:4][nH][cH:3]1 → C/N=[C:1]1/[S:2][C@@H:3]2C=C[C@H:4]1N2 ([4+2] cycloaddition): formed C1-C4, S2-C3; barrier 29.7 ± 0.6 kcal/mol

C[N:1]=[C:2]=S.c1cc[nH:3]c1 → C[NH:1][C:2](=S)[n:3]1cccc1 (addition): broken N3-H4; formed N1-H4, C2-N3; barrier 42.5 ± 0.6 kcal/mol

C[N:1]=[C:2]=S.c1c[nH:3][cH:4]c1 → C[NH:1][C:2](=S)[CH:4]1C=CC=[N:3]1 (addition): broken N3-H5; formed N1-H5, C2-C4; barrier 45.7 ± 0.7 kcal/mol

S=C=N[CH3:1].c1c[cH:3][nH][cH:2]1 → S=C=N[CH2:1][CH:3]1C=C[CH2:2]N1 (addition): broken C1-H4; formed C1-C3, H4-C2; barrier 58.8 ± 0.6 kcal/mol


FCC[N:1]=[C:2]=S.c1cc[nH:3]c1 → FCC[NH:1][C:2](=S)[n:3]1cccc1 (addition): broken N3-H4; formed N1-H4, C2-N3; barrier 42.4 ± 0.8 kcal/mol

FCC[N:1]=[C:2]=S.c1c[nH:4]c[cH:3]1 → FCC[NH:1][C:2](=S)[CH:3]1C=C[N:4]=C1 (addition): broken N4-H5; formed N1-H5, C2-C3; barrier 46.5 ± 0.8 kcal/mol

FC[CH2:1]N=[C:2]=S.c1c[cH:3][cH:4][nH]1 → FC/[CH:1]=N\[C:2](=S)[CH:3]1C=CN[CH2:4]1 (addition): broken C1-H5; formed C2-C3, H5-C4; barrier 49.9 ± 0.8 kcal/mol

FC[CH2:1]N=C=S.c1c[cH:3][nH][cH:2]1 → FC[C@H:1](N=C=S)[C@H:3]1C=C[CH2:2]N1 (addition): broken C1-H4; formed C1-C3, H4-C2; barrier 58.0 ± 0.8 kcal/mol

F[CH2:1]CN=C=S.c1c[cH:3][nH][cH:2]1 → F[C@@H:1](CN=C=S)[C@@H:2]1C=C[CH2:3]N1 (addition): broken C1-H4; formed C1-C2, H4-C3; barrier 66.8 ± 0.8 kcal/mol


CS[CH2:1]N=[C:2]=S.c1c[cH:3][cH:4][nH]1 → CS/[CH:1]=N\[C:2](=S)[CH:4]1NC=C[CH2:3]1 (addition): broken C1-H5; formed C2-C4, H5-C3; barrier 40.5 ± 0.8 kcal/mol

CSC[N:1]=[C:2]=S.c1cc[nH:3]c1 → CSC[NH:1][C:2](=S)[n:3]1cccc1 (addition): broken N3-H4; formed N1-H4, C2-N3; barrier 41.9 ± 0.8 kcal/mol

CS[CH2:1]N=[C:2]=S.c1c[cH:3][cH:4][nH]1 → CS/[CH:1]=N\[C:2](=S)[CH:3]1C=CN[CH2:4]1 (addition): broken C1-H5; formed C2-C3, H5-C4; barrier 46.0 ± 0.8 kcal/mol

CS[CH2:1]N=[C:2]=S.c1c[cH:3][cH:4][nH]1 → CS/[CH:1]=N/[C:2](=S)[CH:3]1C=CN[CH2:4]1 (addition): broken C1-H5; formed C2-C3, H5-C4; barrier 48.8 ± 0.8 kcal/mol


S=[C:2]=N[CH2:1]S.c1c[cH:3][cH:4][nH]1 → S=[C:2](/N=[CH:1]\S)[CH:4]1NC=C[CH2:3]1 (addition): broken C1-H5; formed C2-C4, H5-C3; barrier 41.3 ± 0.7 kcal/mol

SCN=[C:1]=[S:2].c1c[nH][cH:3]c1 → SC/N=[C:1](/[SH:2])[c:3]1ccc[nH]1 (addition): broken C3-H4; formed C1-C3, S2-H4; barrier 44.5 ± 0.7 kcal/mol

S=[C:2]=[N:1]CS.c1c[cH:3][nH:4]c1 → S=[C:2]([NH:1]CS)[CH:3]1C=CC=[N:4]1 (addition): broken N4-H5; formed N1-H5, C2-C3; barrier 44.6 ± 0.7 kcal/mol

S=[C:2]=N[CH2:1]S.c1c[cH:3][cH:4][nH]1 → S=[C:2](/N=[CH:1]\S)[CH:3]1C=CN[CH2:4]1 (addition): broken C1-H5; formed C2-C3, H5-C4; barrier 46.2 ± 0.7 kcal/mol


S=[C:2]=N[CH2:1]Br.c1c[cH:3][cH:4][nH]1 → S=[C:2](/N=[CH:1]\Br)[CH:4]1NC=C[CH2:3]1 (addition): broken C1-H5; formed C2-C4, H5-C3; barrier 40.6 ± 0.7 kcal/mol

BrCN=[C:1]=[S:2].c1cc[nH:3]c1 → BrC/N=[C:1](/[SH:2])[n:3]1cccc1 (addition): broken N3-H4; formed C1-N3, S2-H4; barrier 42.1 ± 0.7 kcal/mol

S=[C:2]=N[CH2:1]Br.c1c[cH:3][cH:4][nH]1 → S=[C:2](/N=[CH:1]\Br)[CH:3]1C=CN[CH2:4]1 (addition): broken C1-H5; formed C2-C3, H5-C4; barrier 43.4 ± 0.7 kcal/mol

S=C=N[CH2:1][Br:2].c1c[nH][cH:3]c1 → S=C=N[CH2:1][c:3]1ccc[nH]1.[BrH:2] (exchange): broken C1-Br2, C3-H4; formed C1-C3, Br2-H4; barrier 46.7 ± 0.8 kcal/mol

BrCN=[C:1]=[S:2].c1c[cH:3]c[nH]1 → BrC/N=[CH:1]/[S:2][c:3]1cc[nH]c1 (addition): broken C3-H4; formed C1-H4, S2-C3; barrier 94.3 ± 2.2 kcal/mol


OC[N:1]=[C:2]=S.c1c[cH:4][nH][cH:3]1 → OC[N:1]1[C:2](=S)[C@@H:4]2C=C[C@H:3]1N2 ([4+2] cycloaddition): formed N1-C3, C2-C4; barrier 29.4 ± 0.7 kcal/mol

O[CH2:1]N=[C:2]=S.c1c[cH:3][cH:4][nH]1 → O/[CH:1]=N\[C:2](=S)[CH:4]1NC=C[CH2:3]1 (addition): broken C1-H5; formed C2-C4, H5-C3; barrier 38.7 ± 0.7 kcal/mol

O[CH2:1]N=[C:2]=S.c1c[cH:3][cH:4][nH]1 → O/[CH:1]=N\[C:2](=S)[CH:3]1C=CN[CH2:4]1 (addition): broken C1-H5; formed C2-C3, H5-C4; barrier 43.1 ± 0.7 kcal/mol

S=C=NC[OH:1].c1c[cH:2][cH:3][nH]1 → S=C=NC[O:1][CH:3]1NC=C[CH2:2]1 (addition): broken O1-H4; formed O1-C3, H4-C2; barrier 43.6 ± 0.7 kcal/mol

S=C=NC[OH:1].c1c[cH:2][cH:3][nH]1 → S=C=NC[O:1][CH:2]1C=CN[CH2:3]1 (addition): broken O1-H4; formed O1-C2, H4-C3; barrier 46.5 ± 0.7 kcal/mol


S=[C:2]=N[CH2:1]C1CO1.c1c[cH:3][cH:4][nH]1 → S=[C:2](/N=[CH:1]/[C@H]1CO1)[C@H:4]1NC=C[CH2:3]1 (addition): broken C1-H5; formed C2-C4, H5-C3; barrier 44.7 ± 0.8 kcal/mol


Cc1ccc(CN=[C:1]=[S:2])cc1.[SiH4:3] → Cc1ccc(C/N=[CH:1]/[S:2][SiH3:3])cc1 (addition): broken Si3-H4; formed C1-H4, S2-Si3; barrier 41.8 ± 0.8 kcal/mol

Cc1c[cH:1]c(CN=C=S)c[cH:2]1.[SiH4:3] → CC1=C[CH:1]([SiH3:3])C(CN=C=S)=C[CH2:2]1 (addition): broken Si3-H4; formed C1-Si3, C2-H4; barrier 46.7 ± 0.9 kcal/mol

C[c:2]1cc[c:1](CN=C=S)cc1.[SiH4:3] → C[C@H:2]1C=C[C@:1](CN=C=S)([SiH3:3])C=C1 (addition): broken Si3-H4; formed C1-Si3, C2-H4; barrier 47.4 ± 0.9 kcal/mol


CC(=O)OC[N:1]=[C:2]=S.[SiH4:3] → CC(=O)OC[N:1]([CH:2]=S)[SiH3:3] (addition): broken Si3-H4; formed N1-Si3, C2-H4; barrier 36.3 ± 0.7 kcal/mol

C[C:1](OCN=C=S)=[O:2].[SiH4:3] → C[CH:1](OCN=C=S)[O:2][SiH3:3] (addition): broken Si3-H4; formed C1-H4, O2-Si3; barrier 41.3 ± 0.7 kcal/mol

C[C:2](=O)[O:1]CN=C=S.[SiH4:3] → C[CH:2]=O.S=C=NC[O:1][SiH3:3] (exchange): broken O1-C2, Si3-H4; formed O1-Si3, C2-H4; barrier 46.8 ± 0.7 kcal/mol


FC(F)(F)C[N:1]=[C:2]=S.[SiH4:3] → FC(F)(F)C[N:1]([CH:2]=S)[SiH3:3] (addition): broken Si3-H4; formed N1-Si3, C2-H4; barrier 34.5 ± 0.6 kcal/mol


S=[C:2]=[N:1]Cc1ccncc1.[SiH4:3] → S=[CH:2][N:1](Cc1ccncc1)[SiH3:3] (addition): broken Si3-H4; formed N1-Si3, C2-H4; barrier 36.2 ± 0.8 kcal/mol

S=C=NCc1c[cH:1]nc[cH:2]1.[SiH4:3] → S=C=NCC1=C[CH2:1]N=C[CH:2]1[SiH3:3] (addition): broken Si3-H4; formed C1-H4, C2-Si3; barrier 41.9 ± 0.8 kcal/mol

S=C=NCc1c[cH:1]nc[cH:2]1.[SiH4:3] → S=C=NCC1=C[CH:1]([SiH3:3])N=C[CH2:2]1 (addition): broken Si3-H4; formed C1-Si3, C2-H4; barrier 43.0 ± 0.8 kcal/mol

S=C=NC[c:1]1cc[n:2]cc1.[SiH4:3] → S=C=NC[CH:1]1C=C[N:2]([SiH3:3])C=C1 (addition): broken Si3-H4; formed C1-H4, N2-Si3; barrier 51.6 ± 0.8 kcal/mol

S=C=NC[c:1]1cc[n:2]cc1.[SiH4:3] → S=C=NC[C:1]1([SiH3:3])C=C[NH:2]C=C1 (addition): broken Si3-H4; formed C1-Si3, N2-H4; barrier 59.2 ± 0.8 kcal/mol


Nc1ccc(C[N:1]=[C:2]=S)cc1.[SiH4:3] → Nc1ccc(C[N:1]([CH:2]=S)[SiH3:3])cc1 (addition): broken Si3-H4; formed N1-Si3, C2-H4; barrier 38.1 ± 0.8 kcal/mol

N[c:2]1cc[c:1](CN=C=S)cc1.[SiH4:3] → N[C@H:2]1C=C[C@:1](CN=C=S)([SiH3:3])C=C1 (addition): broken Si3-H4; formed C1-Si3, C2-H4; barrier 49.0 ± 0.9 kcal/mol

Nc1c[cH:2]c(CN=C=S)c[cH:1]1.[SiH4:3] → NC1=C[CH:2]([SiH3:3])C(CN=C=S)=C[CH2:1]1 (addition): broken Si3-H4; formed C1-H4, C2-Si3; barrier 49.1 ± 0.9 kcal/mol

Nc1cc[c:1](CN=C=S)[cH:2]c1.[SiH4:3] → NC1=C[CH2:2][C:1](CN=C=S)([SiH3:3])C=C1 (addition): broken Si3-H4; formed C1-Si3, C2-H4; barrier 73.7 ± 0.9 kcal/mol